Loss of dimethylamine: 5 computed examples (gas phase, no zero-point energy; products apart; closed-shell steps only; machine-learned potential, ±3 kJ/mol)

reaction energy in kJ/mol
- CN(C)C(C)(O)OCCCl → CC(=O)OCCCl.CNC: -6
- C/N=C/N(C)C → CNC.[C-]#[N+]C: 119
- CN(C)/C=N/CN(C)C → CNC.[C-]#[N+]CN(C)C: 121
- CN(C)C/N=C/C1CC1 → C=NC=C1CC1.CNC: 143
- CN(C)C/N=C\CF → C=N/C=C\F.CNC: 93